Calculated reactions, lowest barriers found (gas phase, electronic energies; reactants and products apart; closed-shell steps only; from a machine-learned potential)

reactant: CC(C=N)OC(=O)NO
product: C[C@@H]1O/C(=N/O)O[C@@H]1N
barrier: 139 ± 3 kJ/mol
reaction energy: 16 ± 3 kJ/mol

reactant: CC(C=N)OC(=O)NO
product: C=CC=N.O=C(O)NO
barrier: 206 ± 3 kJ/mol
reaction energy: 59 ± 3 kJ/mol

reactant: CC(C=N)OC(=O)NO
product: CC(C=N)O/C(O)=N\O
barrier: 214 ± 3 kJ/mol
reaction energy: 69 ± 3 kJ/mol

reactant: CC(C=N)OC(=O)NO
product: CC(O)C=N.O=C=NO
barrier: 232 ± 3 kJ/mol
reaction energy: 129 ± 3 kJ/mol

reactant: CC(C=N)OC(=O)NO
product: C[C@@H]1C=N[C@](O)(NO)O1
barrier: 240 ± 3 kJ/mol
reaction energy: 17 ± 3 kJ/mol

reactant: CC(C=N)OC(=O)NO
product: C/C(=C\N)OC(=O)NO
barrier: 299 ± 3 kJ/mol
reaction energy: 13 ± 3 kJ/mol

---

reactant: O/C(Cl)=C1/CS1
product: C=C(S)C(=O)Cl
barrier: 100 ± 9 kJ/mol
reaction energy: -111 ± 2 kJ/mol

reactant: O/C(Cl)=C1/CS1
product: Cl.O=C=C1CS1
barrier: 209 ± 2 kJ/mol
reaction energy: 60 ± 2 kJ/mol

---

reactant: SCC1(S)CC1
product: CCC(=S)CS
barrier: 214 ± 2 kJ/mol
reaction energy: -45 ± 2 kJ/mol

reactant: SCC1(S)CC1
product: C=C(S)CCS
barrier: 292 ± 2 kJ/mol
reaction energy: -28 ± 2 kJ/mol

reactant: SCC1(S)CC1
product: CC1(CS)CS1
barrier: 337 ± 9 kJ/mol
reaction energy: -47 ± 2 kJ/mol

reactant: SCC1(S)CC1
product: S.SC=C1CC1
barrier: 346 ± 2 kJ/mol
reaction energy: 132 ± 2 kJ/mol

reactant: SCC1(S)CC1
product: C=S.SC1CC1
barrier: 346 ± 2 kJ/mol
reaction energy: 125 ± 2 kJ/mol

---

reactant: COC(=O)CS.Oc1n[nH]nc1F
product: COC(O)(CS)Oc1n[nH]nc1F
barrier: 142 ± 4 kJ/mol
reaction energy: 7 ± 4 kJ/mol

reactant: COC(=O)CS.Oc1n[nH]nc1F
product: CO.O=C(CS)Oc1n[nH]nc1F
barrier: 152 ± 4 kJ/mol
reaction energy: 38 ± 4 kJ/mol

reactant: COC(=O)CS.Oc1n[nH]nc1F
product: CO.O=C(CS)n1nc(O)c(F)n1
barrier: 192 ± 4 kJ/mol
reaction energy: 38 ± 4 kJ/mol

---

reactant: CBC1C=C(CF)O1
product: C[BH-]1C=CC(CF)=[O+]1
barrier: 63 ± 3 kJ/mol
reaction energy: -194 ± 2 kJ/mol

reactant: CBC1C=C(CF)O1
product: C[B-]1=CC(CF)[O+]=C1
barrier: 171 ± 2 kJ/mol
reaction energy: -80 ± 2 kJ/mol

---

reactant: CCOCCCC(C)(C)O
product: CCOCCC=C(C)C.O
barrier: 299 ± 2 kJ/mol
reaction energy: 61 ± 2 kJ/mol

reactant: CCOCCCC(C)(C)O
product: C=C(C)CCCOCC.O
barrier: 304 ± 2 kJ/mol
reaction energy: 65 ± 2 kJ/mol

reactant: CCOCCCC(C)(C)O
product: C=CCC(C)(C)O.CCO
barrier: 309 ± 2 kJ/mol
reaction energy: 65 ± 2 kJ/mol

reactant: CCOCCCC(C)(C)O
product: CC(C)=O.CCCOCC
barrier: 376 ± 2 kJ/mol
reaction energy: 41 ± 2 kJ/mol